Reactions found by calculation (gas phase, electronic energies; machine-learned potential, ±2 kcal/mol)

N([CH:3]1C(=[O:1])[CH2:2]1)=[S:4] → N1=[CH:3]C(=[CH2:2])[O:1][S:4]1 ([3,3] sigmatropic shift): broken C2–C3; formed O1–S4; reaction energy -40.6 kcal/mol; barrier 21.3 kcal/mol

O=C1C[CH:1]1N=[S:2] → O=C1C/[C:1]1=N/[SH:2] ([1,3] hydrogen shift): broken C1–H3; formed S2–H3; reaction energy -3.4 kcal/mol; barrier 44.7 kcal/mol